Easiest reactions found, calculated (gas phase, no zero-point energy; relative to the pair in contact; products in contact; ±0.6 kcal/mol)

COC(=O)OCCO.[Cl-]
* COC(=O)[O-].OCCCl, Ea = 24.2 kcal/mol, reaction energy 9.7 kcal/mol  (substitution at carbon)
* CCl.O=C([O-])OCCO, Ea = 24.9 kcal/mol, reaction energy 7.9 kcal/mol  (substitution at carbon)
* C=CO.COC(=O)[O-].Cl, Ea = 43.2 kcal/mol, reaction energy 9.1 kcal/mol  (loss of hydrogen chloride)